Lowest calculated barriers found (gas phase, no zero-point energy; relative to separate molecules; products apart, ions in contact; closed-shell steps only)

Reactions of CO[Si](C)(Cl)/N=C(/C)N
* CC#N.CO[Si](C)(N)Cl, Ea = 204 ± 3 kJ/mol, ΔE 43 ± 3 kJ/mol
* C.CO/[Si](Cl)=N/C(C)=N, Ea = 272 ± 3 kJ/mol, ΔE 244 ± 3 kJ/mol
* C=C(N)N[Si](C)(Cl)OC, Ea = 273 ± 3 kJ/mol, ΔE 44 ± 3 kJ/mol
* C.CO/[Si](Cl)=N\C(C)=N, Ea = 280 ± 3 kJ/mol, ΔE 239 ± 3 kJ/mol
* C=C([NH3+])[N-][Si](C)(Cl)OC, Ea = 330 ± 3 kJ/mol, ΔE 192 ± 3 kJ/mol
* C/C(N)=N/[SiH](C)Cl.C=O, Ea = 348 ± 3 kJ/mol, ΔE 224 ± 3 kJ/mol
* C.CO[Si](C)(Cl)N=C=N, Ea = 386 ± 3 kJ/mol, ΔE 61 ± 3 kJ/mol

* * *

Reactions of CP(C)CCl.NN
* CCl.CP(C)NN, Ea = 323 ± 2 kJ/mol, ΔE -20 ± 2 kJ/mol

* * *

Reactions of COC1=C(N=O)CC1
* C=C(N=O)C(=C)OC, Ea = 162 ± 2 kJ/mol, ΔE 4 ± 9 kJ/mol
* CO/N=C1/CCC1=O, Ea = 230 ± 2 kJ/mol, ΔE -76 ± 2 kJ/mol
* COC1=CC/C1=N\O, Ea = 287 ± 2 kJ/mol, ΔE -28 ± 2 kJ/mol
* C1ON=C2CCC2O1, Ea = 348 ± 9 kJ/mol, ΔE -62 ± 3 kJ/mol

* * *

Reactions of C=CO.COCCl
* C=COC.OCCl, Ea = 316 ± 3 kJ/mol, ΔE 1 ± 2 kJ/mol
* COC(O)CCCl, Ea = 364 ± 2 kJ/mol, ΔE -124 ± 2 kJ/mol

* * *

Reactions of CC#C/N=C/C(C)SC
* C=S.CC#CN/C=C\C, Ea = 183 ± 3 kJ/mol, ΔE 138 ± 3 kJ/mol
* C=C=C=NCC(C)SC, Ea = 331 ± 3 kJ/mol, ΔE 49 ± 3 kJ/mol

* * *

Reactions of C/C=C1/C=CO1.C=C(C)NO
* C/C=C1\OCC1C/C(C)=N\O, Ea = 121 ± 3 kJ/mol, ΔE -192 ± 3 kJ/mol
* C=C(CC1CO/C1=C\C)NO, Ea = 142 ± 3 kJ/mol, ΔE -132 ± 3 kJ/mol
* C=CC1(C(C)(C)NO)C=CO1, Ea = 165 ± 3 kJ/mol, ΔE -87 ± 3 kJ/mol

* * *

Reactions of C=C=C[SiH2]CS
* C1=C[SiH2]CSC1, Ea = 171 ± 9 kJ/mol, ΔE -111 ± 2 kJ/mol
* C#CC[SiH2]CS, Ea = 208 ± 2 kJ/mol, ΔE 9 ± 2 kJ/mol
* CC1=C[SiH2]CS1, Ea = 208 ± 9 kJ/mol, ΔE -141 ± 2 kJ/mol
* C#CC.[SiH2]=CS, Ea = 235 ± 2 kJ/mol, ΔE 221 ± 2 kJ/mol
* C=C=C[SiH](C)S, Ea = 285 ± 2 kJ/mol, ΔE -126 ± 2 kJ/mol
* C=C=C[SiH3].C=S, Ea = 305 ± 2 kJ/mol, ΔE 148 ± 2 kJ/mol

* * *

Reactions of C=C=NC(C)=N.N#C[BH-]=C=[NH2+]
* C=C=[N+]([BH-]([C]N)C#N)C(C)=N, Ea = 27 ± 3 kJ/mol, ΔE -15 ± 3 kJ/mol
* CC(=N)/N=C(/C)[BH-](C#N)C#[NH+], Ea = 54 ± 3 kJ/mol, ΔE -231 ± 3 kJ/mol
* C=C=N.CC#N.N=C=[BH-]C#[NH+], Ea = 118 ± 3 kJ/mol, ΔE 68 ± 3 kJ/mol

* * *

Reactions of N/C(=C\O)CO.N=CC(O)=C=O
* N=C/C(O)=C(\[O-])C(O)C(=[NH2+])CO, Ea = -5 ± 4 kJ/mol, ΔE -84 ± 4 kJ/mol

* * *

Reactions of CC(C)CCl.NN
* CC(C)C[NH2+]N.[Cl-], Ea = 225 ± 2 kJ/mol, ΔE -51 ± 2 kJ/mol

* * *

Reactions of CC([NH3+])Cc1ccccc1
* C=C1C=CC=CC1.CC=[NH2+], Ea = 213 ± 3 kJ/mol, ΔE 184 ± 3 kJ/mol
* CC=[NH2+].Cc1ccccc1, Ea = 321 ± 3 kJ/mol, ΔE 50 ± 3 kJ/mol
* C.[NH2+]=CCc1ccccc1, Ea = 331 ± 3 kJ/mol, ΔE 87 ± 3 kJ/mol

* * *

Reactions of CCC=C=CN(C)C
* C#CCN(C)C.C=C, Ea = 259 ± 2 kJ/mol, ΔE 130 ± 2 kJ/mol
* CCC1C=CN(C)C1, Ea = 452 ± 2 kJ/mol, ΔE -125 ± 2 kJ/mol